Partners for CO/C=C\O: lowest calculated barriers found (electronic energies, gas phase; relative to separate molecules; closed-shell steps only; ±0.5 kcal/mol)

| partner | products | barrier (kcal/mol) | reaction energy (kcal/mol) |
|---|---|---|---|
| methylborane | CBC(O)COC | -1 | -29 |
| furan | CO[C@@H]1[C@H](O)[C@H]2C=C[C@@H]1O2 | 37 | -11 |
| boron trifluoride | CO[C@@H](F)[C@H](O)B(F)F | 28 | +16 |
| hydrazine | COCC(O)NN | 52 | -21 |
| pyrrole | CO[C@@H](C=O)[C@H]1CC=CN1 | 37 | -7 |
| formonitrile oxide | CO[C@@H]1ON=C[C@@H]1O | 13 | -48 |
| ammonia | COCC(N)O | 55 | -19 |